Isomers, calculated energies in kcal/mol (electronic energies, gas phase; best shapes found; machine-learned potential, ±0.5 kcal/mol)

N=C=CC1=NCC1  0.0
C=NC(=C)C#CN  12.0
N=C=C=C1CCN1  13.5
NC#CC1=NCC1  14.3
NC=C=C1CC=N1  17.0
NC1=C=C=NCC1  26.2